Calculated relative energies of isomers, kcal/mol (electronic energies, gas phase; best shapes found; from a machine-learned potential)

isomer,energy
C=C1C[C@@H]2C[C@H]1C=C[C@@H]2SC,0.0
C=C(C)C1=CCC(SC)C=C1,5.9 ± 0.8
C=C(C)[C@H]1C=C[C@@H](SC)C=C1,9.2 ± 0.8
C=C(C)[C@@H]1[C@@H]2C=C(SC)C[C@@H]21,18.9 ± 0.8

isomer,energy
N/C=N/C1CCN=C(Br)N1,0.0
NCNC1CC=NC(Br)=N1,18.6 ± 0.7
NCN1C2CCN=C(Br)N21,47.4 ± 0.7
C=CN(CN)/N=C(\Br)N=C,59.8 ± 0.7

isomer,energy
CCC(C=O)C(C)=C=O,0.0
C/C=C/C(C=C=O)OC,19.8 ± 0.4
C/C=C\C(C=C=O)OC,21.5 ± 0.4
CCC(C=C=C=O)OC,32.8 ± 0.4
CC[C@@H]1C(=C=O)[C@H]1OC,33.9 ± 0.4
C/C=C/C(C#CO)OC,52.1 ± 0.4

isomer,energy
CN(C)C1=CC(Cl)C=CC1,0.0
CN(C)[C@H]1C=C[C@@H](Cl)C=C1,6.5 ± 0.7
CN(C)[C@@H]1[C@H]2C=C(Cl)C[C@H]21,14.9 ± 0.7

isomer,energy
O=CCCCOC(=O)SC=S,0.0
S=COC1CCCOC(=S)O1,15.2 ± 0.8
C=CCC(OC=S)OC(O)=S,16.5 ± 0.8
OC(=S)OCC/C=C/OC=S,18.9 ± 0.8
S=CO[C@@H]1O[C@@]2(S)OCC[C@@H]12,20.1 ± 0.8

isomer,energy
N#CC[C@H]1C=C[C@@H](S)C=C1,0.0
N#CC[C@@H]1C=C[C@H]2C[C@@H]1S2,5.7 ± 0.7
N#CCC1=C[C@@H]2[C@H](S)[C@@H]2C1,12.4 ± 0.7
N=C=C[C@H]1C=C[C@@H](S)C=C1,28.5 ± 0.7